Isomers by computed energy, kcal/mol (electronic energies, gas phase; best shapes found)

| isomer | energy |
|---|---|
| C[C@@H]1C[C@@](C)(CCl)C[C@H]1Cl | 0.0 |
| C[C@@]1(CCCl)CC[C@H](Cl)C1 | 3.3 ± 0.7 |
| C[C@@]1(CCCl)CCC[C@@H]1Cl | 3.4 ± 0.7 |
| ClCCC1(CCl)CCCC1 | 5.4 ± 0.7 |
| C=CCC(C)(CCl)CCCl | 21.6 ± 0.7 |

| isomer | energy |
|---|---|
| C=C/N=C(\N)CC(C)=N | 0.0 |
| C=CN/C(N)=C\N=C\C | 12.0 ± 0.6 |
| C=C/N=C(\N)[C@@H]1N[C@H]1C | 17.2 ± 0.6 |
| C/C=N\C(=N)[C@@H]1N[C@H]1C | 21.0 ± 0.6 |

| isomer | energy |
|---|---|
| CN1C=CC(N=O)C1 | 0.0 |
| ON1CN2C=CC1C2 | 1.1 ± 0.6 |
| C=[N+]1C=CC(N[O-])C1 | 32.9 ± 2.1 |

| isomer | energy |
|---|---|
| CSSCC(C)(C)O | 0.0 |
| CSSC(C)(C)CO | 3.2 ± 0.6 |
| CSC(C)(CO)SC | 13.6 ± 0.6 |

| isomer | energy |
|---|---|
| C[C@H]1CO[Si](C)(C)CC[C@H]1Cl | 0.0 |
| CC(=O)C(Cl)CC[Si](C)(C)C | 26.1 ± 0.8 |
| C[Si](C)(C)CCC(Cl)CC=O | 31.7 ± 0.8 |
| C[Si](C)(C)CC/C(Cl)=C/CO | 42.4 ± 0.8 |
| C[Si](C)(C)CC[C@@H](Cl)[C@@H]1CO1 | 52.8 ± 0.8 |

| isomer | energy |
|---|---|
| C=NN(CC=S)S/N=N/C | 0.0 |
| C=CSC/N=N\S/N=N/C | 1.5 ± 0.7 |
| C=CSC/N=N\SNN=C | 3.4 ± 0.7 |

| isomer | energy |
|---|---|
| F[C@@]12C=CCC[C@]1(Br)NO2 | 0.0 |
| FC1=C[C@@H]2CC[C@@]1(Br)NO2 | 0.8 ± 0.7 |
| ON1[C@]2(Br)CCC=C[C@]12F | 12.5 ± 0.7 |
| ONC1(Br)CCC=C=C1F | 39.9 ± 0.7 |

| isomer | energy |
|---|---|
| CCCC(Cl)OC | 0.0 |
| COCC(C)CCl | 4.5 ± 0.5 |
| CCC(Cl)COC | 4.9 ± 0.5 |

| isomer | energy |
|---|---|
| C=NC1(F)C=CSCO1 | 0.0 |
| C=NC1(F)OCSC1=C | 2.3 ± 0.6 |
| C#CC(F)(N=C)OCS | 41.6 ± 0.6 |
| C=NC(=C=CF)OCS | 43.2 ± 0.6 |

| isomer | energy |
|---|---|
| C=C(C)CC[O-] | 0.0 |
| C=C(C)[CH-]CO | 6.0 ± 0.3 |
| C=C([CH2-])CCO | 6.1 ± 0.3 |
| [CH-]=C(C)CCO | 18.2 ± 0.2 |
| C[C-]1CCOC1 | 24.5 ± 0.2 |
| C=C(C)C[CH-]O | 34.4 ± 0.2 |